Loss of formaldehyde, calculated barrier and reaction energy (electronic energies, gas phase; products apart; closed-shell steps only; from a machine-learned potential)

(barrier, reaction energy; eV)
- CCC(C)(N)CNOC[SiH3] → C=O.CCC(C)(N)CN[SiH3]: 1.68 ± 0.03, -1.56 ± 0.03
- O=C=C1NOCCN1CO → C=O.O=C=C1NCCON1: 1.90 ± 0.03, 0.86 ± 0.03
- C=C/C(NCO)=C(\N)NN → C=CC(=N)C(N)NN.C=O: 1.97 ± 0.03, 0.85 ± 0.03
- NC(CO)c1ccco1 → C=O.N/C=C1/CC=CO1: 2.19 ± 0.03, 1.51 ± 0.03
- C[C@H](N)C[C@@](C)(CN)OCO → C=O.C[C@H](N)C[C@](C)(O)CN: 2.22 ± 0.03, 0.54 ± 0.03
- CCCC(C=O)C(C)=O → C=O.CC/C=C/C(C)=O: 3.22 ± 0.02, 1.18 ± 0.02
- OCC1=CCC=C=C1 → C1=CC=CCC=1.C=O: 3.27 ± 0.02, 0.89 ± 0.01
- COC[C@H]1C[C@@H]1CC#N → C=O.C[C@H]1C[C@@H]1CC#N: 3.70 ± 0.03, 0.38 ± 0.03
- COCCC(C)N → C=O.CCC(C)N: 3.86 ± 0.09, 0.39 ± 0.02
- COCCN → C=O.CCN: 3.95 ± 0.09, 0.42 ± 0.02
- C=C(P)C(C)(CO)NC → C=C(P)C(C)NC.C=O: 4.02 ± 0.03, 0.95 ± 0.03
- N=C1C=NCC1CO → C=O.N=C1C=NCC1: 4.12 ± 0.03, 0.95 ± 0.02
- CN(C)[C@H]1C[C@@H]1CCO → C=O.C[C@H]1C[C@@H]1N(C)C: 4.23 ± 0.03, 0.82 ± 0.03
- CCC(O)/N=C(\C)CO → C/C=N\C(O)CC.C=O: 4.57 ± 0.03, 1.13 ± 0.03
- NC(F)CO → C=O.NCF: 4.80 ± 0.02, 1.01 ± 0.02